Lowest calculated barriers found (electronic energies, gas phase; relative to separate molecules; products apart, ions in contact; closed-shell steps only; machine-learned potential)

**CO[C@@]1(C)O[C@@H]2OC[C@H]1P2**
- CO[C@@](C)(O)[C@H]1COC=P1: activation energy 225 ± 3 kJ/mol, ΔE -13 ± 3 kJ/mol
- C=C(OC)[C@H]1CO[C@@H](O)P1: activation energy 225 ± 3 kJ/mol, ΔE 25 ± 3 kJ/mol
- CO[C@@]1(C)OC=P[C@@H]1CO: activation energy 227 ± 3 kJ/mol, ΔE -4 ± 3 kJ/mol
- COP1COCC1C(C)=O: activation energy 269 ± 3 kJ/mol, ΔE -84 ± 3 kJ/mol

**C#CCN=C=[S+]C(C)=O**
- C#C/C=N\C#[S+].CC=O: activation energy 155 ± 3 kJ/mol, ΔE 79 ± 3 kJ/mol  (loss of acetaldehyde)
- CC(=O)[S+]=C=NC1C=C1: activation energy 285 ± 3 kJ/mol, ΔE 28 ± 3 kJ/mol
- C#CCN=C=[S+]C(=C)O: activation energy 333 ± 3 kJ/mol, ΔE 79 ± 3 kJ/mol  ([1,3] hydrogen shift)

**C[C@@H]1C[Si@@H]1N.NNC#CCl**
- C[C@@H]1C[Si@@H]1N.N=[NH+]/[C-]=C/Cl: activation energy 171 ± 3 kJ/mol, ΔE 30 ± 3 kJ/mol

**CC1([SiH3])C=C(N)C=C1N**
- CC1=C(N)C=C(N)C1[SiH3]: activation energy 64 ± 3 kJ/mol, ΔE -3 ± 3 kJ/mol  ([1,5] shift of a group)
- CC1=CC(N)=CC1(N)[SiH3]: activation energy 90 ± 3 kJ/mol, ΔE 25 ± 3 kJ/mol  ([1,5] shift of a group)
- CC1([SiH2-])CC(N)=CC1=[NH2+]: activation energy 192 ± 3 kJ/mol, ΔE 102 ± 3 kJ/mol  ([1,3] hydrogen shift)
- CC1(N)C=C(N)C=C1[SiH3]: activation energy 200 ± 3 kJ/mol, ΔE 22 ± 3 kJ/mol  ([1,5] shift of a group)
- CC1C(N)=CC(N)=C1[SiH3]: activation energy 240 ± 3 kJ/mol, ΔE -15 ± 3 kJ/mol  ([1,5] shift of a group)
- NC1=C[C@@]2(N)C[C@@]2([SiH3])C1: activation energy 289 ± 3 kJ/mol, ΔE 57 ± 3 kJ/mol
- NC1=CC(N)C(C[SiH3])=C1: activation energy 349 ± 9 kJ/mol, ΔE 30 ± 3 kJ/mol